Computed reactions, easiest found (gas phase, electronic energies; products apart; closed-shell steps only)

reaction, reaction energy, barrier (eV)
[BH3-][O+]=S(C)(=O)C1CN1>>BO[SH](C)(=O)C1CN1,0.93 ± 0.02,1.73 ± 0.02
[BH3-][O+]=S(C)(=O)C1CN1>>[BH3-]OS(C)(=O)=C[NH+]=C,0.54 ± 0.02,1.82 ± 0.03
[BH3-][O+]=S(C)(=O)C1CN1>>BOS(=O)C1CN1.C,-1.03 ± 0.02,2.61 ± 0.03
[BH3-][O+]=S(C)(=O)C1CN1>>[BH3-][OH+]S(=C)(=O)C1CN1,1.97 ± 0.02,2.95 ± 0.02
CC(O)=C=C=C(C)CN>>C=N.CC#C/C=C(\C)O,0.51 ± 0.03,1.96 ± 0.03
CC(O)=C=C=C(C)CN>>C[C@@H](O)C#C[C@]1(C)CN1,0.40 ± 0.03,2.98 ± 0.03
CC(O)=C=C=C(C)CN>>C=C=C=C=C(C)CN.O,1.17 ± 0.03,3.71 ± 0.03
CC(O)=C=C=C(C)CN>>C.CC(=C=C=C=O)CN,0.63 ± 0.03,4.01 ± 0.03
CC(O)=C=C=C(C)CN>>C=N.CC=C=C=C(C)O,1.05 ± 0.03,4.25 ± 0.03
C=C(C)C(/C=C/C)OCN>>C=C(C)C(O)/C=C/C.C=N,0.78 ± 0.03,2.51 ± 0.03
C=C(C)C(/C=C/C)OCN>>C=C(C)[C@@H]1OCN[C@H]1CC,-0.55 ± 0.03,2.67 ± 0.03
C=C(C)C(/C=C/C)OCN>>C=C(C)[C@@H]1C[C@@H](C)NCO1,-0.64 ± 0.03,2.74 ± 0.03
C#C[SiH](O)C(C)C>>C#C.CC(C)[SiH]=O,2.32 ± 0.02,2.75 ± 0.02
C#C[SiH](O)C(C)C>>C=C=[SiH]O.C=CC,2.52 ± 0.02,2.79 ± 0.02
C#C[SiH](O)C(C)C>>C#C[SiH]=O.CCC,1.90 ± 0.02,3.08 ± 0.02
C#C[SiH](O)C(C)C>>C=C1O[SiH]1C(C)C,1.17 ± 0.02,3.16 ± 0.02
C#C[SiH](O)C(C)C>>C[C@@H]1CC=C[Si@@H]1O,-0.96 ± 0.02,3.47 ± 0.09
C#C[SiH](O)C(C)C>>C[C@@H]1CC=C[Si@H]1O,-0.96 ± 0.02,3.53 ± 0.09